Calculated reactions, lowest barriers found (gas phase, no zero-point energy; reactants and products apart; closed-shell steps only)

# COF
- C=O.F: reaction energy -2.93 ± 0.01 eV; barrier 1.83 ± 0.01 eV  (loss of hydrogen fluoride)
- OCF: reaction energy -3.40 ± 0.01 eV; barrier 2.35 ± 0.01 eV


# CC([SiH3])C=C=C(C=C=O)CN
- CC([SiH3])/C=C1/C(=O)C=C1CN: reaction energy -0.50 ± 0.03 eV; barrier 1.12 ± 0.03 eV  (ring closure (ring of 4))
- CC([SiH3])C#C/C(=C\C=O)CN: reaction energy -0.15 ± 0.03 eV; barrier 1.93 ± 0.03 eV  ([1,5] hydrogen shift)
- CC([SiH3])/C=C\C1=CC(=O)NC1: reaction energy -2.11 ± 0.03 eV; barrier 2.38 ± 0.03 eV
- C[C@@]1([SiH3])C=C2[C@@H](C1=O)[C@@H]2CN: reaction energy +0.59 ± 0.03 eV; barrier 4.06 ± 0.04 eV


# O=C=C=CC1CCO1
- O=C1OCCC2C=C12: reaction energy -0.54 ± 0.01 eV; barrier 2.36 ± 0.01 eV
- C#CC=O.C1=COC1: reaction energy +1.53 ± 0.01 eV; barrier 2.80 ± 0.02 eV
- C=C.O=C=C=CC=O: reaction energy +0.39 ± 0.01 eV; barrier 2.82 ± 0.01 eV  (retro-[2+2] cycloaddition)
- O=C=C=C=CCCO: reaction energy -0.25 ± 0.01 eV; barrier 2.88 ± 0.02 eV


# CC/C=C(\CO)SN
- CCCC(C=O)SN: reaction energy -0.37 ± 0.02 eV; barrier 2.69 ± 0.02 eV
- C=C(/C=C/C)SN.O: reaction energy +0.34 ± 0.02 eV; barrier 3.11 ± 0.02 eV  (loss of water)


# C=C1CP1C.N=CC#CN=S
- CP1CC12CSN=C=C2C=N: reaction energy -2.60 ± 0.09 eV; barrier 0.21 ± 0.09 eV  ([4+2] cycloaddition)
- CP1CC12CC(N=S)=C=CN2: reaction energy -1.48 ± 0.09 eV; barrier 1.05 ± 0.09 eV  ([4+2] cycloaddition)
- CP1C[C@@]12CNC=C1S3=N[C@]132: reaction energy -3.55 ± 0.09 eV; barrier 1.30 ± 0.09 eV


# C[C@@H](N=C=O)[C@@H]([SiH3])N(C)C
- C[C@@H]1[C@H](N(C)C)[SiH2]N1C=O: reaction energy -0.47 ± 0.03 eV; barrier 2.66 ± 0.03 eV


# O=C(O)C1=NC1.SCSCBr
- O=C(O)C1(SCSCBr)CN1: reaction energy -1.48 ± 0.03 eV; barrier 1.37 ± 0.03 eV  (addition)
- OC(O)=C1CN1SCSCBr: reaction energy +0.40 ± 0.03 eV; barrier 1.66 ± 0.03 eV  (addition)
- O.O=C(SCSCBr)C1=NC1: reaction energy +0.02 ± 0.03 eV; barrier 2.01 ± 0.03 eV


# C=C1CC[C@@H]2C(O)=C=N[C@]12O
- C=C1CC[C@@H]2C(=O)C=N[C@]12O: reaction energy -3.20 ± 0.09 eV; barrier 0.45 ± 0.09 eV  ([1,3] hydrogen shift)
- C=C1CCC(C(O)=C=N)C1=O: reaction energy -2.05 ± 0.09 eV; barrier 1.32 ± 0.09 eV
- CC1=C(O)C(C(=O)C#N)CC1: reaction energy -3.19 ± 0.09 eV; barrier 2.02 ± 0.09 eV